Loss of hydrogen chloride: 14 computed examples (gas phase, electronic energies; reactants and products apart; closed-shell steps only; ±0.6 kcal/mol)

barrier, reaction energy in kcal/mol
CC(CF)PN(N)Cl | CC(CF)PN=N.Cl | 13.2 | -4.6
SCCl.[N-]=[N+]=N | C=S.Cl.[N-]=[N+]=N | 37.8 | 18.7
CSC[C@@H](N)[C@H](O)Cl | CSCC(N)C=O.Cl | 39.4 | 15.0
C[C@@H]1CC=C[C@H]1Cl | CC1C=CC=C1.Cl | 41.3 | 16.2
C/C(C=C=S)=C(\F)C(C)Cl | C=C(C=C=S)/C(F)=C\C.Cl | 48.3 | 20.4
C=CC[C@@H](Cl)[C@@H](Cl)SCl | C=CC/C(Cl)=C/SCl.Cl | 50.0 | 14.8
CC(Cl)CN=C=C=O | C/C=C/N=C=C=O.Cl | 56.3 | 13.9
C=CC[C@@H](Cl)[C@@H](Cl)SCl | C=C/C=C\C(Cl)SCl.Cl | 57.2 | 14.5
C[C@@H](S)C[C@@H](C)Cl | C=CCC(C)S.Cl | 59.8 | 21.9
CCC1=CCO[C@@H]([C@@H](C)Cl)O1 | C=CC1OCC=C(CC)O1.Cl | 61.8 | 22.1
C=CC[C@@H](Cl)[C@@H](Cl)SCl | C=CCC(Cl)C(=S)Cl.Cl | 62.4 | 9.8
[N-]=[N+]=NCCCl | C=CN=[N+]=[N-].Cl | 64.6 | 15.1
C=C(Cl)C(C)CC#COCS | C=C=C(C)CC#COCS.Cl | 66.7 | 31.3
C=CC(C)(CCl)C(=C)Cl | C#CC(C)(C=C)CCl.Cl | 76.4 | 30.1